Computed activation energies (gas phase, no zero-point energy; relative to separate molecules; closed-shell steps only)

reactant: C#CC(=C)[CH:1]=[O:2].S=NC[NH:4]C#[CH:3]
product: C#CC(=C)[CH:1]([OH:2])[CH:3]=C=[N:4]CN=S
bonds: broken N4–H5; formed C1–C3, O2–H5
barrier: 17.9 ± 2.2 kcal/mol

reactant: C#C[C:1](C=O)=[CH2:2].S=NC[NH:4]C#[CH:3]
product: C#C[C:1](C=O)([CH3:2])[CH:3]=C=[N:4]CN=S
bonds: broken N4–H5; formed C1–C3, C2–H5
barrier: 30.5 ± 2.2 kcal/mol

---

reactant: CCC1(C)[CH:2]=[N:3]1.NC1=CC([NH2:1])O1
product: CC[C@@]1(C)[C@@H:2]([NH:1][C@H]2C=C(N)O2)[NH:3]1
bonds: broken N1–H4; formed N1–C2, H4–N3
barrier: 43.3 ± 0.8 kcal/mol

reactant: CC[C:4]1(C)C=[N:5]1.N[CH:2]1C=C([NH2:1])[O:3]1
product: CC[C:4](C)(C=[NH:5])[O:3]C(/C=[CH:2]/N)=[NH:1]
bonds: broken N1–H6, C2–O3, C4–N5; formed O3–C4, H6–N5
barrier: 46.1 ± 2.2 kcal/mol

---

reactant: CP[C:1]1=C([NH2:2])S1.Cl[C:3]1=[CH:4]SCS1
product: CP[C@:1]12S[C-]1[NH2+:2][C@:3]1(Cl)SCS[C@H:4]21
bonds: formed C1–C4, N2–C3
barrier: 23.8 ± 0.9 kcal/mol

reactant: C[PH:1]C1=[C:2](N)S1.Cl[C:3]1=[CH:4]SCS1
product: C/[P:1]=C1\S[C@@:2]1(N)[C@@H:4]1SCS[C@H:3]1Cl
bonds: broken P1–H5; formed C2–C4, H5–C3
barrier: 26.6 ± 0.8 kcal/mol

---

reactant: CCC(N)[N:2]([O:1]CC)[CH3:3]
product: CCC(N)[N:2]=[CH2:3].CC[OH:1]
bonds: broken O1–N2, C3–H4; formed O1–H4
barrier: 56.7 ± 0.6 kcal/mol

reactant: CCO[N:1](C)[CH:2](CC)[NH2:3]
product: CCO[NH:1]C.CC[CH:2]=[NH:3]
bonds: broken N1–C2, N3–H4; formed N1–H4
barrier: 59.6 ± 0.6 kcal/mol

reactant: CC[O:1][N:2](C)[CH:3](N)CC
product: CC/[C:3](N)=[N:2]/C.CC[OH:1]
bonds: broken O1–N2, C3–H4; formed O1–H4
barrier: 62.7 ± 0.6 kcal/mol

reactant: CCON(C)[CH:1]([NH2:2])[CH2:3]C
product: CCON(C)/[CH:1]=[CH:3]/C.[NH3:2]
bonds: broken C1–N2, C3–H4; formed N2–H4
barrier: 73.5 ± 0.6 kcal/mol

---

reactant: C([C@@H]1[C@H]2O[C@@H]12)=[NH:3].Cl[C:1]1=[CH:2]OCC1
product: Cl[C@@:1]1(/[N:3]=C/[C@@H]2[C@H]3O[C@@H]23)CCO[CH2:2]1
bonds: broken N3–H4; formed C1–N3, C2–H4
barrier: 57.1 ± 0.9 kcal/mol

---

reactant: CCOC(C)(C(C)=O)[O:1][OH:2]
product: CCOC(C)(C(C)=O)[OH+:1][O-:2]
bonds: broken O2–H3; formed O1–H3
barrier: 49.7 ± 0.4 kcal/mol

---

reactant: CC(=[C:1]=S)[CH2:2]F.F[C:4](N1NN1)=[O:3]
product: C/C([C:1](=S)[C:4](F)(N1NN1)[OH:3])=[CH:2]/F
bonds: broken C2–H5; formed C1–C4, H5–O3
barrier: 45.7 ± 0.8 kcal/mol

reactant: FCC([CH3:1])=[C:2]=S.F[C:4](N1NN1)=[O:3]
product: FCC(=[CH2:1])[C:2](=S)[O:3][CH:4](F)N1NN1
bonds: broken C1–H5; formed C2–O3, H5–C4
barrier: 48.6 ± 0.8 kcal/mol

reactant: CC(=[C:1]=S)[CH2:2]F.F[C:4](N1NN1)=[O:3]
product: C/C([C:1](=S)[O:3][CH:4](F)N1NN1)=[CH:2]/F
bonds: broken C2–H5; formed C1–O3, H5–C4
barrier: 52.2 ± 0.8 kcal/mol

---

reactant: CC(=N)[CH:1](/N=C(/C)[OH:3])[Cl:2]
product: CC(=N)/[CH:1]=N/C(C)=[O:3].[ClH:2]
bonds: broken C1–Cl2, O3–H4; formed Cl2–H4
barrier: 14.6 ± 0.6 kcal/mol